Calculated reactions, lowest barriers found (gas phase, no zero-point energy; relative to separate molecules; ±2 kJ/mol)

{"reactant": "C=COC.N#CCO", "reactions_kj_mol": [{"product": "COC(C)N=C=CO", "barrier": 181, "reaction_energy": 29, "type": "addition"}, {"product": "COCCN=C=CO", "barrier": 212, "reaction_energy": 55, "type": "addition"}, {"product": "COC1CC(=N)CO1", "barrier": 334, "reaction_energy": -94}]}